Computed activation energies (gas phase, electronic energies; relative to separate molecules; closed-shell steps only; from a machine-learned potential)

CN1OC(=[CH2:1])/C1=[CH:2]\C.Cl[C:3]1=[CH:4]N2NC21 → CN1OC2=C1[C@@H:2](C)[C@@:3]1(Cl)[C@@H]3NN3[C@H:4]1[CH2:1]2 ([4+2] cycloaddition): formed C1-C4, C2-C3; activation energy 0.93 ± 0.04 eV

CN1OC(=[CH2:1])/C1=[CH:2]\C.Cl[C:3]1=[CH:4]N2NC21 → CN1OC2=C1[C@@H:2](C)[C@H:4]1N3N[C@H]3[C@@:3]1(Cl)[CH2:1]2 ([4+2] cycloaddition): formed C1-C3, C2-C4; activation energy 1.35 ± 0.04 eV

* * *

CC/[N:1]=C/[CH:2]=C(/C)F → CC[NH:1]C=[C:2]=C(C)F ([1,3] hydrogen shift): broken C2-H3; formed N1-H3; activation energy 2.89 ± 0.02 eV

C[CH2:1]/N=C/C=[C:2](/C)F → C/[CH:1]=N/C=C\[CH:2](C)F ([1,5] hydrogen shift): broken C1-H3; formed C2-H3; activation energy 3.38 ± 0.03 eV

CC/N=C/C=[C:1](/[CH3:2])[F:3] → CC/N=C/C=[C:1]=[CH2:2].[FH:3] (loss of hydrogen fluoride): broken C1-F3, C2-H4; formed F3-H4; activation energy 3.59 ± 0.02 eV

C/[C:3](F)=C/C=[N:2]/C[CH3:1] → C[CH:3](F)/C=C\[N:2]1C[CH2:1]1 (rearrangement): broken C1-H4; formed C1-N2, C3-H4; activation energy 3.82 ± 0.02 eV

C[CH2:1]/N=C/C=[C:2](/C)F → C/[CH:1]=N/C=C/[CH:2](C)F ([1,5] hydrogen shift): broken C1-H3; formed C2-H3; activation energy 4.01 ± 0.03 eV

* * *

O=[C:1]1C(=C2CCC2)S[S:2]1 → [O+]#[C:1]C(S[S-:2])=C1CCC1 (ring opening): broken C1-S2; activation energy 1.84 ± 0.09 eV

C1C[C:4](=C2C(=[O:1])[S:2][S:3]2)C1 → C1C[C:4]2(C1)C(=[S:3])C(=[S:2])[O:1]2 ([3,3] sigmatropic shift): broken S2-S3; formed O1-C4; activation energy 2.45 ± 0.09 eV

* * *

C[PH:3]/C=C(/F)[OH:4].ClC(/N=[CH:2]/Cl)=[O:1] → C/[P:3]=C/C(F)=[O:4].Cl/C(=N\[CH2:2]Cl)[OH:1] (exchange): broken P3-H5, O4-H6; formed O1-H6, C2-H5; activation energy 0.73 ± 0.04 eV

* * *

C[CH:3](/N=[C:4](\[SiH3])CN)[O:2][CH3:1] → C/[CH:3]=N/[CH:4]([SiH3])CN.[CH2:1]=[O:2] (loss of formaldehyde): broken C1-H5, O2-C3; formed C4-H5; activation energy 2.03 ± 0.03 eV

C[O:1][CH:2](C)/N=C(/CN)[SiH3:3] → C/[CH:2]=N\C(CN)=[SiH2:3].C[OH:1] (loss of methanol): broken O1-C2, Si3-H4; formed O1-H4; activation energy 2.56 ± 0.03 eV

COC(C)/[N:1]=C(\[SiH3])[CH2:2]N → COC(C)[NH:1]/C([SiH3])=[CH:2]/N ([1,3] hydrogen shift): broken C2-H3; formed N1-H3; activation energy 2.84 ± 0.03 eV

CC(/N=C(/CN)[SiH3:3])[O:2][CH3:1] → CC1N=C(CN)[SiH2:3][O:2]1.[CH4:1] (loss of methane): broken C1-O2, Si3-H4; formed C1-H4, O2-Si3; activation energy 3.02 ± 0.03 eV

C[O:1][CH:2](/N=C(\[SiH3])CN)[CH3:3] → C[OH:1].NC/C([SiH3])=N/[CH:2]=[CH2:3] (loss of methanol): broken O1-C2, C3-H4; formed O1-H4; activation energy 3.24 ± 0.03 eV

* * *

C/N=[C:1]1\C(C)=C[N:2]1C → CN=[C:1]=C(C)/C=[N:2]/C (ring opening): broken C1-N2; activation energy 1.11 ± 0.03 eV

C/N=[C:1]1\[C:2](C)=[CH:3][N:4]1C → CN=[C:1]=[N:4]C.C[C:2]#[CH:3] (retro-[2+2] cycloaddition): broken C1-C2, C3-N4; activation energy 3.00 ± 0.03 eV

* * *

CSB/C(=[CH:1]/N)[O:2][CH2:3]C=[NH:4] → CSBC([CH:1](N)[NH:4]C=[CH2:3])=[O:2] ([3,3] sigmatropic shift): broken O2-C3; formed C1-N4; activation energy 1.59 ± 0.03 eV

CSB/[C:1](=C/[NH2:2])OCC=N → CSB[CH:1](C=[NH:2])OCC=N (rearrangement): broken N2-H3; formed C1-H3; activation energy 3.51 ± 0.03 eV

CSB/C(=C/N)O[CH2:1][CH:2]=[NH:3] → CSB/C(=C/N)O[CH3:1].[CH:2]#[N:3] (loss of hydrogen cyanide): broken C1-C2, N3-H4; formed C1-H4; activation energy 4.03 ± 0.03 eV

* * *

C/[CH:3]=[C:4](/N)P.N[C:1]#C[SH:2] → C[C@@H:3]([C:1](N)=C=[S:2])[C@H:4](N)P (addition): broken S2-H5; formed C1-C3, H5-C4; activation energy 0.86 ± 0.03 eV

C/[CH:3]=C(\P)[NH2:4].N[C:1]#[C:2]S → C[CH:3](C(P)=[NH:4])/[C:2](S)=[CH:1]/N (addition): broken N4-H5; formed C1-H5, C2-C3; activation energy 1.19 ± 0.03 eV

C/[CH:3]=C(/N)[PH2:4].N[C:1]#[C:2]S → C[CH:3](C(N)=[PH:4])/[C:2](S)=[CH:1]/N (addition): broken P4-H5; formed C1-H5, C2-C3; activation energy 1.20 ± 0.03 eV

N/[C:4](P)=C/[CH3:3].N[C:1]#[C:2]S → N/[CH:1]=[C:2](\S)[C:4](N)(P)C=[CH2:3] (addition): broken C3-H5; formed C1-H5, C2-C4; activation energy 1.41 ± 0.03 eV